Isomers, calculated energies in kJ/mol (electronic energies, gas phase; best shapes found; ±2 kJ/mol)

C#C/C(C)=C/C(=O)S  0
C#C/C(C)=C\C(O)=S  6
C=C1C(C)=C1C(=O)S  85
C=C1C(C)=C1C(O)=S  86
C#CC(C)=C=C(O)S  143

CN[C@]1(F)S[C@@]1(C)O  0
C=C(O)C(F)(S)NC  14
C=C(O)C(F)([S-])[NH2+]C  60